Easiest reactions found, calculated (gas phase, no zero-point energy; products apart; from a machine-learned potential, ±0.6 kcal/mol)

CNOC(Cl)=C(C)C

| product | barrier (kcal/mol) | reaction energy (kcal/mol) | kind |
|---|---|---|---|
| C=N.CC(C)C(=O)Cl | 19 | -38 |  |